Computed reactions and their energies (gas phase, no zero-point energy; products apart; closed-shell steps only; machine-learned potential, ±0.6 kcal/mol)

NN1[C@H](O)CC[C@:1]12[CH2:2][S:3]2 → NN1[C@H](O)CC[C@H:1]1[CH:2]=[S:3] (rearrangement): broken C1-S3, C2-H4; formed C1-H4; ΔE 5.8 kcal/mol

N[N:1]1[C@]2(CC[C@H:2]1[OH:3])CS2 → N[NH:1]C1(CC[CH:2]=[O:3])CS1 (rearrangement): broken N1-C2, O3-H4; formed N1-H4; ΔE 7.8 kcal/mol


CC(C)/C(=[C:1](/C)O)[CH2:2][CH2:3][SH:4] → CC(C)C([CH:1](C)O)=[CH2:2].[CH2:3]=[S:4] (fragmentation): broken C2-C3, S4-H5; formed C1-H5; ΔE 31.1 kcal/mol

C/C([OH:1])=[C:2](\CCS)C(C)C → CC(=[O:1])[CH:2](CCS)C(C)C ([1,3] hydrogen shift): broken O1-H3; formed C2-H3; ΔE -10.4 kcal/mol

C/C(=C(\CCS)[CH:2](C)[CH3:3])[OH:1] → CC(/C(CCS)=[CH:2]\C)=[O:1].[CH4:3] (loss of methane): broken O1-H4, C2-C3; formed C3-H4; ΔE 8.4 kcal/mol

CC(C)/C(CCS)=[C:2](/[CH3:1])[OH:3] → CC(C)C(CCS)=[C:2]=[CH2:1].[OH2:3] (loss of water): broken C1-H4, C2-O3; formed O3-H4; ΔE 27.5 kcal/mol


CC[Si:1]1([S:2]C#[N:3])CC1 → CC[Si:1]1([N:3]=C=[S:2])CC1 ([1,3] shift of a group): broken Si1-S2; formed Si1-N3; ΔE -14.8 kcal/mol

CC[Si:1]1([S:2][C:3]#N)[CH2:4][CH2:5]1 → CC[Si:1](=[S:2])[C:3]#N.[CH2:4]=[CH2:5] (loss of ethylene): broken Si1-C4, Si1-C5, S2-C3; formed Si1-C3; ΔE 1.9 kcal/mol

C[CH2:1][Si:2]1([S:3]C#[N:4])CC1 → C(=[S:3])=[NH:4].C[CH:1]=[Si:2]1CC1 (fragmentation): broken C1-H5, Si2-S3; formed N4-H5; ΔE 70.0 kcal/mol

C[CH2:1][Si:2]1(SC#N)C[CH2:3]1 → C/[CH:1]=[Si:2](/C[CH3:3])SC#N (rearrangement): broken C1-H4, Si2-C3; formed C3-H4; ΔE 11.6 kcal/mol

C1C[Si]1(C[CH3:1])S[C:2]#[N:3] → C1C[Si]12C[CH2:1][C:2](=[NH:3])S2 (rearrangement): broken C1-H4; formed C1-C2, N3-H4; ΔE -6.6 kcal/mol